Calculated reaction energies (electronic energies, gas phase; relative to separate molecules; ±0.04 eV)

reaction, reaction energy (eV)
C#C[Si]1(F)CC1.C=CCP(C)Br -> CP(Br)/C=C/C/C=C/[Si]1(F)CC1 | -1.46